Addition: 10 computed examples (gas phase, no zero-point energy; relative to separate molecules; machine-learned potential)

(barrier, reaction energy; kJ/mol)
- C#CO.c1ccoc1 → O=C=CC1CC=CO1: 95 ± 1, -162 ± 1
- BO.C#COC(C)=O → CC(=O)O[C]CBO: 123 ± 2, -39 ± 2
- C#CC=C.CS → CC=C=CSC: 168 ± 2, -109 ± 2
- C#CC(=O)O.[SiH4] → C=C([SiH3])C(=O)O: 172 ± 2, -213 ± 2
- Br.C#CCc1ccccc1 → C#CC[C@H]1C=C[C@H](Br)C=C1: 175 ± 3, 56 ± 3
- C#Cc1ccncc1.C=CO → C#CC1=CC=NC(CC=O)C1: 180 ± 3, -12 ± 3
- C#CS(C)(=O)=O.Cl → C=C(Cl)S(C)(=O)=O: 194 ± 2, -152 ± 2
- C#CC=C.c1cc[nH]c1 → C=C=CCc1ccc[nH]1: 209 ± 3, -109 ± 3
- C#C[SiH3].Oc1ccccc1 → [SiH3]/C=C/Oc1ccccc1: 220 ± 3, -100 ± 3
- C#CS(C)(=O)=O.O=CO → CS(=O)(O)=C=CC(=O)O: 225 ± 3, -9 ± 3